Computed reactant, transition state and product (gas phase, no zero-point energy; machine-learned potential, ±0.03 eV)

C=C1CC(SC(C)=S)O1 → C=C([O-])C/C=[S+]/C(C)=S (ring opening)

Reactant (Å):
C -3.311 -0.198 -1.206
C -1.995 -0.254 -1.077
C -0.774 0.162 -1.852
C -0.021 -0.458 -0.663
S 0.960 0.729 0.247
C 1.855 -0.267 1.372
C 2.694 0.589 2.283
S 1.788 -1.886 1.471
O -1.273 -0.801 -0.026
H -3.740 0.257 -2.084
H -3.960 -0.602 -0.445
H -0.646 1.235 -1.975
H -0.619 -0.346 -2.800
H 0.580 -1.347 -0.841
H 2.059 0.980 3.080
H 3.484 -0.009 2.726
H 3.119 1.438 1.747

Transition state (Å), 1.97 eV above it:
C -3.423 -0.281 -1.320
C -2.169 -0.088 -0.796
C -0.911 0.230 -1.603
C 0.132 -0.333 -0.690
S 1.084 0.703 0.230
C 2.090 -0.343 1.219
C 2.934 0.477 2.154
S 2.094 -1.965 1.163
O -1.881 -0.208 0.440
H -3.662 0.033 -2.326
H -4.184 -0.739 -0.708
H -0.792 1.308 -1.725
H -0.897 -0.233 -2.587
H 0.381 -1.388 -0.676
H 2.313 0.845 2.972
H 3.729 -0.138 2.564
H 3.361 1.342 1.644

Product (Å), at 1.64 eV:
C -3.537 0.099 -1.409
C -2.338 -0.046 -0.629
C -1.003 0.012 -1.379
C 0.150 -0.503 -0.598
S 1.053 0.564 0.345
C 2.278 -0.397 1.120
C 3.118 0.450 2.040
S 2.485 -2.000 0.919
O -2.386 -0.190 0.587
H -3.499 0.233 -2.481
H -4.489 0.068 -0.903
H -0.852 1.057 -1.668
H -1.103 -0.552 -2.309
H 0.365 -1.557 -0.499
H 2.543 0.712 2.928
H 3.998 -0.109 2.341
H 3.421 1.377 1.551

Bond lengths, start to saddle to product (Å; atoms in order): C4–O9 1.45, 2.31, 2.82


NC1=NCC=C1O → NC1=C(O)CC=N1 ([1,5] hydrogen shift)

Reactant (Å):
N 0.259 -0.814 -1.877
C -0.155 -0.332 -0.647
N -1.366 -0.331 -0.224
C -1.333 0.336 1.078
C 0.091 0.724 1.337
C 0.790 0.321 0.270
O 2.124 0.434 0.032
H -0.479 -1.305 -2.360
H 1.103 -1.364 -1.836
H -1.991 1.208 1.058
H -1.729 -0.348 1.831
H 0.463 1.247 2.202
H 2.258 0.499 -0.918

Transition state (Å), 1.57 eV above it:
N 0.222 -0.842 -1.894
C -0.098 -0.429 -0.598
N -1.327 -0.595 -0.075
C -1.309 0.020 1.122
C 0.005 0.637 1.368
C 0.744 0.319 0.218
O 2.014 0.738 -0.066
H -0.541 -1.363 -2.298
H 1.069 -1.390 -1.926
H -1.048 1.316 0.987
H -2.109 -0.065 1.838
H 0.336 1.081 2.291
H 2.076 0.848 -1.020

Product (Å), at 0.34 eV:
N 0.381 -0.999 -1.821
C -0.048 -0.453 -0.593
N -1.198 -0.893 0.126
C -1.266 -0.169 1.188
C -0.161 0.847 1.302
C 0.579 0.547 0.047
O 1.693 1.208 -0.325
H -0.337 -0.912 -2.528
H 0.583 -1.986 -1.729
H -0.546 1.869 1.333
H -2.054 -0.301 1.916
H 0.444 0.695 2.197
H 1.962 0.822 -1.168

Changing bonds at start, saddle and product (Å; atoms numbered as listed): C4–H10 1.09, 1.33, 2.17; C5–H10 2.16, 1.31, 1.09


CNC(F)=C(CO)CO → C=C(CO)/C(F)=N/C.O (loss of water)

Reactant (Å):
C -2.834 0.320 0.631
N -1.414 0.600 0.479
C -0.543 -0.433 0.254
F -1.082 -1.628 0.543
C 0.723 -0.337 -0.175
C 1.590 -1.529 -0.394
O 2.679 -1.593 0.532
C 1.299 1.026 -0.396
O 0.496 1.746 -1.348
H -3.259 -0.209 -0.225
H -3.006 -0.274 1.524
H -3.349 1.269 0.749
H -1.196 1.385 -0.117
H 2.069 -1.469 -1.371
H 1.002 -2.446 -0.361
H 2.298 -1.601 1.413
H 1.329 1.591 0.541
H 2.322 0.922 -0.762
H 0.879 2.619 -1.457

Transition state (Å), 1.41 eV above it:
C -2.737 0.453 0.544
N -1.336 0.515 0.174
C -0.533 -0.485 0.366
F -1.043 -1.653 0.783
C 0.833 -0.400 0.068
C 1.631 -1.575 -0.396
O 2.777 -1.838 0.416
C 1.275 0.922 -0.097
O 0.176 1.695 -1.374
H -3.334 0.043 -0.270
H -2.890 -0.166 1.426
H -3.091 1.459 0.755
H -0.714 1.294 -0.679
H 2.034 -1.398 -1.392
H 0.993 -2.459 -0.447
H 2.482 -1.821 1.329
H 0.984 1.650 0.649
H 2.252 1.074 -0.534
H 0.248 2.648 -1.259

Product (Å), at -0.20 eV:
C -2.696 0.300 -0.183
N -1.249 0.436 -0.177
C -0.521 -0.556 0.068
F -1.058 -1.780 0.319
C 0.951 -0.592 0.124
C 1.578 -1.953 0.318
O 2.986 -1.913 0.383
C 1.670 0.527 0.003
O -0.335 3.151 -0.722
H -3.047 0.367 -1.213
H -3.049 -0.631 0.253
H -3.118 1.139 0.364
H -0.710 2.270 -0.571
H 1.332 -2.594 -0.529
H 1.155 -2.429 1.205
H 3.235 -1.496 1.211
H 1.209 1.494 -0.123
H 2.748 0.469 0.013
H -1.077 3.754 -0.681

Changing bonds at start, saddle and product (Å; atoms numbered as listed): N2–H13 1.01, 1.31, 1.95; C8–O9 1.44, 1.85, 3.38; O9–H13 2.12, 1.20, 0.97